Calculated reactions, lowest barriers found (electronic energies, gas phase; products apart; closed-shell steps only; from a machine-learned potential)

Start: C=C=C=C(CC)C(S)CS
1. CC#C[C@@]1(CC)S[C@H]1CS; activation energy 177 ± 3 kJ/mol   ΔE -55 ± 3 kJ/mol
2. C=C=C[C@@]1(CC)SC[C@@H]1S; activation energy 228 ± 9 kJ/mol   ΔE -36 ± 3 kJ/mol
3. CC#C/C(=C/C)C(S)CS; activation energy 255 ± 3 kJ/mol   ΔE -46 ± 3 kJ/mol
4. CC#C/C(CC)=C(\S)CS; activation energy 273 ± 3 kJ/mol   ΔE -55 ± 3 kJ/mol
5. C=C=C=C(C=S)CC.CS; activation energy 337 ± 3 kJ/mol   ΔE 78 ± 3 kJ/mol
6. C=C=C=C(CC)CS.C=S; activation energy 354 ± 3 kJ/mol   ΔE 127 ± 3 kJ/mol

* * *

Start: C=CCC(C)(Cl)CC=N
1. C=CCC(=C)CC=N.Cl; activation energy 204 ± 3 kJ/mol   ΔE 93 ± 3 kJ/mol
2. C=C/C=C(\C)CC=N.Cl; activation energy 205 ± 3 kJ/mol   ΔE 66 ± 3 kJ/mol
3. C=CCC(=C)Cl.C=CN; activation energy 255 ± 3 kJ/mol   ΔE 121 ± 3 kJ/mol
4. C=CCC(C)(Cl)/C=C/N; activation energy 270 ± 3 kJ/mol   ΔE 11 ± 3 kJ/mol
5. CC1(Cl)CC=NCCC1; activation energy 377 ± 3 kJ/mol   ΔE -55 ± 3 kJ/mol
6. C#N.C=CCC(C)(C)Cl; activation energy 434 ± 3 kJ/mol   ΔE 32 ± 3 kJ/mol

* * *

Start: C/C=C(/CCC)[SiH2]CC
1. C=C.C=C(CC)[SiH2]CC; activation energy 251 ± 3 kJ/mol   ΔE 114 ± 3 kJ/mol

* * *

Start: C[C@@]1(CN)C=NC(=C=O)[C@@H]1S
1. C[C@@]1(CN)C=N[C@@H](C#[O+])[C@@H]1[S-]; activation energy 187 ± 3 kJ/mol   ΔE 153 ± 9 kJ/mol
2. C[C@]12CN=C(C(=O)NC1)[C@@H]2S; activation energy 303 ± 3 kJ/mol   ΔE 15 ± 3 kJ/mol
3. CC(/C=N\C(=C=O)C=S)CN; activation energy 325 ± 3 kJ/mol   ΔE 61 ± 3 kJ/mol

* * *

Start: C=C=C(C=N)S/C(N)=C/C
1. C=C=C1SC(=N)[C@@H](C)[C@H]1N; activation energy 146 ± 3 kJ/mol   ΔE -90 ± 3 kJ/mol
2. C=C/C(C=N)=[S+]\C([NH-])=C\C; activation energy 178 ± 3 kJ/mol   ΔE 102 ± 9 kJ/mol
3. C=CC(=S)C=N.CC#CN; activation energy 250 ± 3 kJ/mol   ΔE 107 ± 3 kJ/mol
4. C=C=C=C=N.CCC(N)=S; activation energy 254 ± 3 kJ/mol   ΔE 87 ± 3 kJ/mol

* * *

Start: NCC1CSCS1
1. SC1CNCSC1; activation energy 277 ± 9 kJ/mol   ΔE 18 ± 2 kJ/mol
2. C=C1CSCS1.N; activation energy 289 ± 2 kJ/mol   ΔE 56 ± 2 kJ/mol
3. C=S.NCC1CS1; activation energy 300 ± 9 kJ/mol   ΔE 173 ± 2 kJ/mol
4. NC/C=C/SCS; activation energy 300 ± 2 kJ/mol   ΔE 83 ± 2 kJ/mol
5. N/C=C/CSCS; activation energy 306 ± 9 kJ/mol   ΔE 64 ± 2 kJ/mol
6. NC/C=C\SCS; activation energy 321 ± 2 kJ/mol   ΔE 82 ± 2 kJ/mol
7. C=C(CN)SCS; activation energy 321 ± 2 kJ/mol   ΔE 84 ± 2 kJ/mol
8. C1CSCS1.C=N; activation energy 442 ± 2 kJ/mol   ΔE 99 ± 2 kJ/mol

* * *

Start: CC1=C=NN[C@@H]2C[C@]12C
1. C/C(C#N)=C(/C)CC=N; activation energy 38 ± 3 kJ/mol   ΔE -308 ± 3 kJ/mol

* * *

Start: N#Cc1ccc(C2CSCS2)cc1
1. N#Cc1ccc(/C=C/SCS)cc1; activation energy 273 ± 9 kJ/mol   ΔE 64 ± 4 kJ/mol